Calculated relative energies of isomers, kcal/mol (gas phase, no zero-point energy; best shapes found)

O=C(O)OCc1ccc(Cl)cc1  0.0
O=C1OCC2(C=CC(Cl)=CC2)O1  26.7 ± 0.8
C=C1C=CC(Cl)=CC1OC(=O)O  29.9 ± 0.8
O[C@@]12OCC3=C[C@@H](O1)C(Cl)=C[C@H]32  75.1 ± 0.9
O=C(O)OCC1=CCC(Cl)=C=C1  75.2 ± 0.9

C=C(C=O)CC(C)SN  0.0
C=C(C)CC(C=O)SN  1.3 ± 0.6
C=C1COCC(SN)C1  2.8 ± 0.6
C[C@@]12COC[C@]1(SN)C2  6.8 ± 0.6
C=C(CO)CC(=C)SN  13.7 ± 0.6

CC1=CC[C@@](O)(Cl)[C@H]1C  0.0
C/C=C(/C)C(C)C(=O)Cl  1.5 ± 0.6
C/C=C(/C)CCC(=O)Cl  1.9 ± 0.6
C=C[C@H](C)[C@H](C)C(=O)Cl  4.1 ± 0.6

N=C(C#CCCO)CO  0.0
N/C(C#CCCO)=C\O  0.5 ± 0.6
COC(=N)C#CCCO  2.0 ± 0.6
NC1(C#CCCO)CO1  17.5 ± 0.6
NC1(C#CCCO)[CH-][OH+]1  79.9 ± 0.6

CC(=O)C(Br)CC#N  0.0
C=C1N=C(C)OC1Br  6.8 ± 0.6
CC(=O)/N=C1/CC1Br  37.3 ± 0.6
C=C(O)/N=C1/CC1Br  52.8 ± 0.6
C/C(O)=N/C1=C(Br)C1  53.0 ± 0.6

NC1OCN=C1CF  0.0
N=CC(N)(C=O)CF  6.3 ± 0.6
N[C@H](O)[C@]1(CF)C=N1  32.1 ± 0.6
N[C@@H]1O[C@@H]2N[C@]12CF  35.5 ± 0.6

C=CC1(C)CCBOC1  0.0
C[C@@H]1B2CC[C@@]1(C)CO2  13.5 ± 0.7
C[C@@H]1B2CC[C@]1(C)CO2  13.7 ± 0.7
BCCC(C)(C=C)C=O  54.3 ± 0.6

O=C(O)COC(=O)O  0.0
O=C1COC(O)(O)O1  13.5 ± 0.3
O=C(O)OC=C(O)O  26.4 ± 0.3
OC1=COC(O)(O)O1  41.8 ± 0.3

CC/C(S)=C\C(C)=S  0.0
C/C=C(S)\C=C(\C)S  1.9 ± 0.6
C/C=C(/S)CC(C)=S  3.3 ± 0.6

C=C(C)/C(=C/F)C(N)N  0.0
CC1=C(C(N)N)C(F)C1  2.3 ± 0.6
C=C(C)[C@@H]1[C@@H](F)C1(N)N  7.5 ± 0.6